[1,3] hydrogen shift: 11 computed examples (electronic energies, gas phase; closed-shell steps only; from a machine-learned potential)

(barrier, reaction energy; kJ/mol)
- NC1CC(=O)CCS1 → NC1CC(O)=CCS1: 286 ± 2, +46 ± 2
- CN(C)C(N)S → CN(C)C([NH3+])[S-]: 127 ± 2, +82 ± 2
- CNC1([SiH2]Br)CC1 → C[NH2+]C1([SiH2]Br)[CH-]C1: 279 ± 2, +257 ± 2
- C[BH-](C)/[NH+]=C/C[SiH3] → CB(C)NCC[SiH3]: 101 ± 2, -140 ± 2
- CCC(=O)C=C(C)C → CCC(O)=C=C(C)C: 298 ± 1, +108 ± 1
- CCOC1CC(=S)C1=C=O → CCOC1=C(C=O)C(=S)C1: 317 ± 3, -26 ± 3
- CC=C=C/C(=C/CSN)OC → C=C/C=C\C(=C\CSN)OC: 304 ± 3, -48 ± 3
- CC(=C=C=CO)C(=O)F → CC(=C=CC=O)C(=O)F: 201 ± 3, -63 ± 3
- CBC=C=NN → CB/C=C/N=N: 284 ± 2, -5 ± 2
- C=C(O)C(=S)CCl → CC(=O)C(=S)CCl: 272 ± 2, -19 ± 2
- N#CC=C=CN → N#C/C=C\C=N: 201 ± 2, -77 ± 2